Isomers, calculated energies in kcal/mol (gas phase, no zero-point energy; best shapes found; ±0.4 kcal/mol)

CN(O)C=S  0.0
C/[N+]([O-])=C/S  10.4
CN1OC1S  24.5
[CH2-]/[N+](O)=C/S  50.8

C=CO[SiH2]OC  0.0
CO[SiH2]C1CO1  43.9
CO/[SiH]=C/CO  51.0
CO/[SiH]=C\CO  51.0

C=CSB(C)CCC  0.0
CCCB(C)/C=C\S  17.3
CCCB(C)CC=S  17.7

C=C(C)C(=N)C(=O)C#N  0.0
CC1=C(C(=O)C#N)NC1  12.6
C=C1CN/C1=C(/O)C#N  18.1
CC1=CN/C1=C(\O)C#N  20.7